Calculated relative energies of isomers, kJ/mol (gas phase, no zero-point energy; best shapes found)

CCC(C)=C=N[SiH3]  0
CCC(C)C#[N+][SiH2-]  79 ± 2
CCC1=C(N[SiH3])C1  107 ± 2

O=CNCN1CCC=C1C=O  0
O=C=C1C2CCN1CNCO2  126 ± 3
C=NCN1CCC(O)C1=C=O  158 ± 3
O=C=C1C=CCN1CNCO  163 ± 3

N=CC1(F)OC1=O  0
O=c1o[nH]cc1F  11 ± 2
Oc1oncc1F  18 ± 2
O=C=C(F)/C=N\O  121 ± 2

F[C@]1(Cl)C=C(Cl)N2C[C@H]21  0
FC(=C=C(Cl)Cl)C1CN1  151 ± 3
F[C@](Cl)(C#CCl)[C@@H]1CN1  165 ± 3
F[C@]12[Cl+][C-]1[C@H](Cl)[C@@H]1N[C@@H]12  296 ± 3

CC(=N/O)/C(C)=C/N  0
C/C(C=N)=C(/C)NO  48 ± 2
C/C(=C\N)C1(C)NO1  64 ± 2
C=C([NH2+]O)/C(C)=C/[NH-]  256 ± 2

NCC(=S)C(=S)SN  0
NSC1(S)NCC1=S  77 ± 2
NS/C(S)=C1/CNS1  100 ± 2
N=[S+]C(=S)C([S-])CN  192 ± 9
[NH+]#[SH]=C([S-])C(=S)CN  207 ± 2